Calculated relative energies of isomers, kcal/mol (electronic energies, gas phase; best shapes found)

C=C(C)C(=O)C(C)=O < C=C(C)C(=O)C(=C)O < C=C1OC(C)(C)C1=O < C=C(C)C1(O)OC1=C < C=C(C)C1(O)CC1=O
0.0, 4.6 ± 0.3, 13.3 ± 0.3, 37.5 ± 0.3, 38.3 ± 0.3

NOC1=NCCCC1 < C1CCC2(NC1)NO2 < NOC1=CCCCN1 < C=CCCC(=N)ON < C=CCC(N=C)ON
0.0, 10.6 ± 0.6, 12.5 ± 0.6, 16.0 ± 0.6, 33.9 ± 0.6

OCC1=CCN=C1Cl < ClC1=C2COC2CN1 < C=C1C(Cl)=[NH+]CC1[O-] < [O-]CC1=CC[NH+]=C1Cl
0.0, 40.4 ± 0.6, 52.5 ± 0.6, 61.8 ± 2.1

CNC1=CNSCC1=S < C=N[C@@]12CNSC[C@@H]1S2 < C/N=C1/CNSCC1=S < C/N=C1/CNSC=C1S < C=NC1=C(S)CSNC1 < CNC12CN1SCC2=S < C/N=C1/CN2SCC12S < C=C(S)/C(CN=S)=N\C
0.0, 4.2 ± 0.6, 5.5 ± 0.6, 5.7 ± 0.6, 7.3 ± 0.6, 19.4 ± 0.6, 33.2 ± 0.6, 38.4 ± 2.1

O=C=C(CO)CC=O < O=COCC#CCO < O=CC1(CO)CC1=O < C/C(OC=O)=C1/CO1 < O=COC1=C(CO)C1 < O=CC1=C(OCO)C1
0.0, 15.6 ± 0.3, 16.7 ± 0.3, 20.9 ± 0.3, 33.4 ± 0.3, 35.7 ± 0.3

CCC1(C)COCCP1 < CC[C@@]1(C)CO[C@@H](C)P1 < C/C=P/C(C)(CC)CO < C=CPC(C)(CC)CO
0.0, 0.3 ± 0.6, 11.4 ± 0.6, 14.4 ± 0.6